Computed activation energies (gas phase, no zero-point energy; relative to separate molecules; closed-shell steps only; from a machine-learned potential)

product, barrier (kcal/mol)

C=CCCN=C=S.[CH2-][S+](C)C
C=CCC/N=C(/[S-])C[S+](C)C	6.6 ± 0.8
C#CCC(CO)/C(F)=C(\C)P
C=C1CC(/C(F)=C(\C)P)CO1	58.9 ± 0.8
C#CC[C@@H]1CO[C@@]1(F)[C@@H](C)P	69.4 ± 0.8
C#CCC(=C=C(C)P)CO.F	69.8 ± 0.8
C#CCC(=C)/C(F)=C(\C)P.O	70.5 ± 0.8
C=C1CCCC1ON
CC1=CCCC1.N=O	42.4 ± 0.6
C=CC/C(C)=C/ON	82.5 ± 2.1
C=CC/C(C)=C\ON	82.8 ± 2.1
C/C(O)=C1\CP1.CSC1N=NO1
CSC1=NN([C@@](C)(O)[C@H]2CP2)O1	25.1 ± 0.8
CC1(S)C=CN1.S=CCC1CP1
C[C@@]1(S)C[C@@H](S/C=C/[C@@H]2CP2)N1	20.4 ± 0.8
CC(=N)C(=N)N.C[Si](N)(O)N=O
C[C@@](N)(O[Si@@](C)(N)N=O)C(=N)N	22.7 ± 2.2
CC(NC[Si](N)(O)N=O)=C(N)N	56.2 ± 2.2
CC(ON)C1=NCN1
C=NC(=N)C(C)ON	27.3 ± 0.6
CC=C1NCN1.N=O	45.3 ± 0.6
C=N.CC(C#N)ON	50.2 ± 2.1
C=C(C)OCON
CC1(C)NOCO1	57.5 ± 0.5
C=O.CC(=O)CN	66.3 ± 2.1
C#CC.NOCO	86.1 ± 0.5
CC#CC(O)C(=N)Br
Br.CC#CC(O)C#N	37.8 ± 0.6
CC#C[C@@H]1O[C@@]1(N)Br	47.0 ± 0.6
C=C=C1[C@@H](O)[C@]1(N)Br	57.1 ± 0.6
CC(O)=C=CC(=N)Br	70.4 ± 0.6
CC1C=C(O)C(Br)=N1	71.5 ± 0.6
C/C=C1/OC1C(=N)Br	77.0 ± 0.6
F[C@@H]1[C@H]2CN12
C=N/C=C/F	38.2 ± 0.4
C=C/N=C\F	41.9 ± 0.4
FC1[C-]2C[NH+]21	53.5 ± 0.4
FC1C=NC1	56.4 ± 0.5
FC1C=CN1	61.3 ± 2.0
FCC1C=N1	71.8 ± 0.3
C=C(O)C(CC)OCNC
CC[C@@H]1OCN(C)[C@@]1(C)O	53.2 ± 0.7
C=C(O)C(O)CC.C=NC	56.0 ± 0.7
CCC(OCNC)C(C)=O	64.8 ± 0.7
C=C.CNCO/C=C(\C)O	66.3 ± 0.7
C=C=C(CC)OCNC.O	94.8 ± 0.7
CC[C@@H]1OCN(C)C[C@@H]1O	107.9 ± 0.7
C=C(C)C(C)(O)N[SiH2]C
C=C(C)C(C)=O.C[SiH2]N	42.1 ± 0.6
C=C(C)/C(C)=N/[SiH2]C.O	53.4 ± 0.7
C=CC.C[SiH2]NC(C)=O	70.6 ± 0.6
C.C=C(C)C(=O)N[SiH2]C	76.0 ± 0.7